Lowest calculated barriers found (gas phase, no zero-point energy; products apart; closed-shell steps only; machine-learned potential, ±0.6 kcal/mol)

reaction, barrier, reaction energy (kcal/mol)
C#C[C@H]1[C@H](C)[C@]1(O)Br>>C=C=CC(C)C(=O)Br,26.0,-26.8
C#C[C@H]1[C@H](C)[C@]1(O)Br>>Br.C#C[C@@H]1C(=O)[C@H]1C,44.9,+23.2
C#C[C@H]1[C@H](C)[C@]1(O)Br>>C=C=CC(O)(Br)C=C,57.2,-8.6
C#C[C@H]1[C@H](C)[C@]1(O)Br>>Br.C#CC1=C(O)C1C,57.5,+39.9
N#CC(F)=C=C1CCC1>>N#C/C(F)=C1/[C@@H]2CC[C@H]12,68.5,+2.6